[1,2] shift of a group: 10 computed examples (gas phase, no zero-point energy; closed-shell steps only)

(reaction energy, barrier; eV)
CCC(C)(ON)C1CC1 | CCC(C)([NH2+][O-])C1CC1 | 0.68 ± 0.03 | 2.66 ± 0.09
CC(C)(C)[N+]#CC[N+](=O)[O-] | CC(C)(C)[N+]#CCON=O | -0.24 ± 0.03 | 1.82 ± 0.09
CC/C(=C/O)OCON | CC/C(=C/O)OC[NH2+][O-] | 0.80 ± 0.03 | 2.82 ± 0.09
B[C@@H]1OC[C@]1(C)CC | CCC1(C)[BH2-]C=[O+]C1 | -0.35 ± 0.02 | 0.76 ± 0.02
CCCN(O)PCC | CCCN=[PH](O)CC | -2.05 ± 0.02 | 2.25 ± 0.09
C#CC1(Br)CNOCO1 | C#CC1(Br)C[NH+]([O-])CO1 | 0.96 ± 0.03 | 3.46 ± 0.03
C=C[C@@]1(N=O)[C@@H]2C(=O)CC[C@@H]21 | C=CC1=[N+]([O-])[C@@H]2C(=O)CC[C@H]12 | -0.53 ± 0.03 | 1.10 ± 0.03
C[C@@]1(O)C[C@]1(O)N=O | CC1(O)CC(O)=[N+]1[O-] | -0.76 ± 0.02 | 0.43 ± 0.02
CC1CSNSC1 | CC1CS[NH+]([S-])C1 | 1.00 ± 0.02 | 2.81 ± 0.09
CC(=O)C1=NCC1 | CC(=O)N1[C]CC1 | 1.27 ± 0.02 | 2.74 ± 0.02